Computed reactions and their energies (gas phase, electronic energies; machine-learned potential)

{
 "reactant": "CC(C=O)/C=C/S",
 "reactions_kcal_mol": [
  {
   "product": "C[C@H]1[C@H](O)[C@@H]1C=S",
   "reaction_energy": 13.4,
   "error": 0.5
  },
  {
   "product": "C[C@H]1[C@H](O)[C@H]1C=S",
   "reaction_energy": 14.3,
   "error": 0.5
  },
  {
   "product": "CC(C=O)CC=S",
   "reaction_energy": -0.8,
   "error": 0.5,
   "type": "[1,3] hydrogen shift"
  },
  {
   "product": "C/C(=C/[O-])CC=[SH+]",
   "reaction_energy": 53.1,
   "error": 2.1,
   "type": "[1,2] hydrogen shift"
  },
  {
   "product": "CC(=C/O)/C=C/S",
   "reaction_energy": 2.6,
   "error": 0.5,
   "type": "[1,3] hydrogen shift"
  }
 ]
}